Loss of nitrogen, calculated barrier and reaction energy (gas phase, no zero-point energy; products apart; ±0.03 eV)

barrier, reaction energy in eV
- C=C(C)[C@@]1(N=N)P[C@]1(C)F → CC(C)=C1PC1(C)F.N#N: 0.67, -2.18
- C=C(C)[C@@]1(N=N)P[C@]1(C)F → C=C(C)/C(P)=C(\C)F.N#N: 1.42, -2.47
- N=NCC(=C=C(F)C=O)SN → C=C(/C=C(\F)C=O)SN.N#N: 0.32, -3.11
- N=NCC(=C=C(F)C=O)SN → C=C(/C=C(/F)C=O)SN.N#N: 0.29, -3.06